Computed reactions and their energies (gas phase, electronic energies; relative to separate molecules; products apart, ions in contact; closed-shell steps only)

Reactions of C/N=C1\[C@@H]2C[C@@](C)(CO)CN12
  C=NC1=NCC(C)(CO)CC1   reaction energy -117 ± 3 kJ/mol
  C=NC1=CN1CC(C)(C)CO   reaction energy 207 ± 3 kJ/mol

Reactions of C/C(ON)=C(\F)CC=O
  C=C(ON)[C@@]1(F)C[C@@H]1O   reaction energy 84 ± 3 kJ/mol
  CC(=C=CC=O)ON.F   reaction energy 99 ± 3 kJ/mol
  CC(ON)/C(F)=C/C=O   reaction energy -14 ± 3 kJ/mol
  C=C=C(F)CC=O.NO   reaction energy 146 ± 3 kJ/mol

Reactions of C/N=C/CN([SiH3])SC
  C/N=C/CN[SiH3].C=S   reaction energy 83 ± 2 kJ/mol
  CN/C=C/N([SiH3])SC   reaction energy 13 ± 2 kJ/mol
  C.C/N=C/C[N+](=[SiH2])[S-]   reaction energy 166 ± 9 kJ/mol

Reactions of C=C(F)C(=C)NO
  ONC1=C(F)CC1   reaction energy 41 ± 2 kJ/mol
  C=C(F)/C(C)=N\O   reaction energy -51 ± 2 kJ/mol
  C=C(F)C1(C)NO1   reaction energy 19 ± 2 kJ/mol
  C#CC(=C)NO.F   reaction energy 115 ± 2 kJ/mol

Reactions of CNC[C@@H](S)[C@@](N)(CCl)SN
  CNC.NSC(N)(C=S)CCl   reaction energy 101 ± 3 kJ/mol
  CNCC=S.NSC(N)CCl   reaction energy 103 ± 3 kJ/mol
  C=NC.NSC(N)(CS)CCl   reaction energy 81 ± 3 kJ/mol

Reactions of CC/C=C(/C)Br.NN(Cl)C(=O)O
  CCCC(C)(Br)OC(=O)N(N)Cl   reaction energy -58 ± 4 kJ/mol
  CC[C@@H](OC(=O)N(N)Cl)[C@H](C)Br   reaction energy -67 ± 4 kJ/mol
  CC[C@@H](C(=O)O)[C@](C)(Br)N(N)Cl   reaction energy -99 ± 4 kJ/mol

Reactions of C/C=C1\CCC(C)O1
  C=CCCC(=O)CC   reaction energy 8 ± 1 kJ/mol
  C=CCC/C(O)=C\C   reaction energy 59 ± 1 kJ/mol
  CC#CCCC(C)O   reaction energy 101 ± 1 kJ/mol
  CC[C@@]12C[C@@H]1[C@@H](C)O2   reaction energy 134 ± 1 kJ/mol

Reactions of CCOC(=O)SC(N)O
  CCOC(O)=S.NC=O   reaction energy 30 ± 3 kJ/mol
  CCOC(=O)S.NC=O   reaction energy 9 ± 3 kJ/mol
  CCOC(O)=S.N=CO   reaction energy 75 ± 3 kJ/mol
  CCOC(=O)SC=O.N   reaction energy 41 ± 3 kJ/mol

Reactions of C[C@@]12C[C@@H](C=C1Br)S2
  CC1=C(Br)[C@H]2S[C@H]2C1   reaction energy -105 ± 2 kJ/mol

Reactions of C=C=C(N)C(C)(C)Br
  Br.C#CC(N)=C(C)C   reaction energy 84 ± 3 kJ/mol
  C=C(Br)C(N)=C(C)C   reaction energy -44 ± 2 kJ/mol
  Br.C=C=C(N)C(=C)C   reaction energy 87 ± 2 kJ/mol
  C=C(C)Br.CC#CN   reaction energy 126 ± 2 kJ/mol

Reactions of N#CC(=S)SN.OC1=CON1
  N=C(C(=S)SN)C1ONC1=O   reaction energy -182 ± 3 kJ/mol
  NSC1=C=N[C@@]2(O)NO[C@H]2S1   reaction energy -28 ± 3 kJ/mol

Reactions of C=C1[C@@H](C)CO[C@@H]1CS
  C[C@H]1CO[C@@H]2CS[C@]12C   reaction energy -23 ± 3 kJ/mol
  C=C(/C=C/S)C(C)CO   reaction energy 37 ± 3 kJ/mol
  C/C(=C/CS)C(C)C=O   reaction energy 1 ± 3 kJ/mol
  C=C1OCC(C)C1=C.S   reaction energy 64 ± 3 kJ/mol
  C/C(=C\CS)C(C)C=O   reaction energy -1 ± 3 kJ/mol
  C=C1C=[O+]CC1C.C[S-]   reaction energy 245 ± 9 kJ/mol
  C=C1C=COCC1C.S   reaction energy 46 ± 3 kJ/mol
  C=C(C)C(=C)C(O)CS   reaction energy 27 ± 3 kJ/mol